Computed barriers for different R in [R]CC(=O)O with silane (gas phase, no zero-point energy; reactants and products apart; lowest routes found; machine-learned potential)

R = amino: NCC(=O)O.[SiH4] → NCC=O.O[SiH3]

R,barrier / kJ/mol,reaction energy / kJ/mol
fluoro,182 ± 2,-59 ± 2
2-thienyl,190 ± 3,-58 ± 3
bromo,193 ± 2,-62 ± 2
chloro,193 ± 2,-61 ± 2
amino,195 ± 2,-53 ± 2
ethyl,199 ± 2,-52 ± 2
cyclobutyl,199 ± 3,-52 ± 3
isopropyl,199 ± 2,-51 ± 2
silyl,200 ± 2,-53 ± 2
hydroxymethyl,201 ± 2,-51 ± 2
methoxy,201 ± 2,-55 ± 2
cyanomethyl,203 ± 2,-54 ± 2
benzyl,206 ± 4,-51 ± 4
propargyl,213 ± 2,-53 ± 2
H,214 ± 2,-52 ± 1